Loss of hydrogen bromide, calculated barrier and reaction energy (electronic energies, gas phase; products apart; closed-shell steps only; ±3 kJ/mol)

barrier, reaction energy in kJ/mol
CC[C@H](Cl)[C@@H](S)PBr>>Br.CC[C@H]1S[C@H]1PCl  177  71
CSCCN(S)C(C)Br>>Br.C=CN(S)CCSC  128  100
C[C@H]1C[C@@H](CBr)[C@H](C)C1>>Br.C=C1C[C@H](C)C[C@H]1C  233  84
CC(=O)[C@]1(Br)C[C@@](C)(F)O1>>Br.CC(=O)C1=CC(C)(F)O1  207  129
CCC1=NC(Br)CC(=O)C1=S>>Br.C/C=C1\N=CCC(=O)C1=S  196  69
C=C[C@H](N)O[C@@H](CF)C(=C)Br>>Br.C=C=C(CF)OC(N)C=C  300  137